Calculated barriers for different R in [R]CC(=O)C=C with formic acid (addition) (gas phase, no zero-point energy; relative to separate molecules; lowest routes found)

R = chloro: C=CC(=O)CCl.O=CO → CC(OC=O)C(=O)CCl

R,barrier / eV,reaction energy / eV
chloro,1.60 ± 0.03,-0.71 ± 0.03
H,1.63 ± 0.02,-0.67 ± 0.01
oxiranyl,1.64 ± 0.02,-0.70 ± 0.02
formyl,1.66 ± 0.02,-0.64 ± 0.02
dihydroxyboryl,1.76 ± 0.04,-0.82 ± 0.03